Lowest calculated barriers found (gas phase, electronic energies; products apart; closed-shell steps only; ±3 kJ/mol)

Reactions of C[SiH2][C@H](P)S[C@H](N)CBr
- C[Si@H]1N[C@H](CBr)S[C@H]1P.[H][H]: barrier 211 kJ/mol, ΔE = -19 kJ/mol  (loss of hydrogen)
- C[SiH2]C(P)S.N/C=C/Br: barrier 241 kJ/mol, ΔE = 99 kJ/mol
- C[SiH2]C=P.NC(S)CBr: barrier 243 kJ/mol, ΔE = 85 kJ/mol
- Br.C=C(N)SC(P)[SiH2]C: barrier 267 kJ/mol, ΔE = 64 kJ/mol  (loss of hydrogen bromide)
Reactions of C/N=C(\C)C(=C=O)NC
- C/N=C(\C)C#CO.C=N: barrier 307 kJ/mol, ΔE = 204 kJ/mol
- C=N/C(C)=C(/C=O)NC: barrier 368 kJ/mol, ΔE = -16 kJ/mol  ([1,5] hydrogen shift)